[1,5] hydrogen shift, calculated (gas phase, no zero-point energy; closed-shell steps only; ±0.7 kcal/mol)

barrier, reaction energy in kcal/mol
C#CC/C=N\C(=O)CC1CC1 → C#C/C=C\N=C(/O)CC1CC1: 32.5, -0.1
O=CCC(=O)/N=C\CO → O=CC/C(O)=N/C=C\O: 33.4, -1.7
C#CCCC(=O)/N=C\CC → C#CCC/C(O)=N/C=C/C: 33.6, 5.9
C=C1C(=C(C)C)[SiH2][SiH]1CCN → C=C(C)C1=C(C)[SiH](CCN)[SiH2]1: 35.0, -3.6
Nc1ccc(/C=C\Cl)cc1 → N=C1C=CC(/C=C\Cl)C=C1: 107.9, 28.0
OB(O)c1ccc(CCl)cc1 → OB(O)C1=CCC(CCl)=C=C1: 109.8, 74.6